FCC(F)F with 6 partners: lowest computed barriers found (gas phase, electronic energies; reactants and products apart; closed-shell steps only; ±0.5 kcal/mol)

| partner | products | barrier (kcal/mol) | reaction energy (kcal/mol) |
|---|---|---|---|
| methanethiol | CSC(F)CF.F | 70 | -4 |
| hydrazine | F.NNCC(F)F | 59 | -11 |
| boron trifluoride | F.FB(F)C(F)C(F)F | 70 | 37 |
| silane | CC(F)F.F[SiH3] | 69 | -55 |
| ammonia | F.NCC(F)F | 66 | -6 |
| methylborane | CBC(F)C(F)F.[H][H] | 26 | 2 |